Loss of methane: 6 computed examples (gas phase, electronic energies; products apart; closed-shell steps only; machine-learned potential)

reaction energy, barrier in kcal/mol
CC(=O)NC(CO)OP(=O)(O)O | C.O=C=NC(CO)OP(=O)(O)O | 23.2 ± 0.8 | 95.4 ± 0.8
COCC(C)C(C)(C)CN | C.CO/C=C/C(C)(C)CN | 16.1 ± 0.7 | 92.5 ± 2.1
C=CCC(CC)C(=C)C | C.C#CC(CC)CC=C | 33.8 ± 0.4 | 123.2 ± 0.4
CC1(CCl)CNCN1 | C.ClCC1=NCNC1 | 12.0 ± 0.6 | 100.2 ± 0.6
CC(=O)C(Cl)C(O)O | C.O=C1O[C@@H](O)[C@H]1Cl | 14.9 ± 0.6 | 86.5 ± 0.6
CC(C)=C(Cl)C(C)(C)N | C.C=C(C)/C(Cl)=C(\C)N | 9.5 ± 0.6 | 73.1 ± 0.6